[1,2] hydrogen shift, calculated (gas phase, no zero-point energy; closed-shell steps only; ±0.6 kcal/mol)

(barrier; kcal/mol)
C[C@@]1(N)C(=O)[Si@@H]2S[C@@H]21>>CC1(N)C([O-])=[Si]2[SH+]C21  31.7
COCOC1=C(S)CC1>>COC/[O+]=C1\CCC1[S-]  49.8
C=C(N)SN(C)C#CO>>C=C(N)S[N+](C)=C=C[O-]  55.5
CC1=NNCN=C1F>>C[C-]1[NH+]=NCN=C1F  63.8
C=C1C(=O)CCC(F)/C1=N/C>>C=[NH+][C-]1C(=C)C(=O)CCC1F  67.9
[SiH3]C/C=C/C1CO1>>[SiH3]C/C=C/C1[CH-][OH+]1  73.0
FCC1=NCCC1Cl>>FCC1=[NH+][CH-]CC1Cl  73.0
CC[SiH]1CCC=N1>>CC[Si]1=[NH+][CH-]CC1  73.1
CC1(N=O)CCN=C1Br>>CC1(N=O)CC=[NH+][C-]1Br  74.9
C=C1C=NN=C1SN=O>>C=C1[C]NN=C1SN=O  75.2
CC(C)(F)/C=N\O>>CC(C)(F)[C]NO  76.5
FCC1CCN=C1Br>>FCC1CC=[NH+][C-]1Br  77.3